Calculated reaction path (electronic energies, gas phase; machine-learned potential, ±0.5 kcal/mol)

COCC(O)C(=O)CCO → C=C(O)C(O)COC.C=O (loss of formaldehyde)

22
reactant, positions in Å
C 0.94 0.99 0.56
O 1.94 1.00 -0.43
C 0.46 -0.41 0.94
O -0.35 -0.53 1.84
C 1.01 -1.59 0.18
C -0.25 1.82 0.13
O -0.67 1.29 -1.11
C -1.79 1.98 -1.63
C 0.50 -2.91 0.74
O -0.90 -3.04 0.61
H 1.37 1.43 1.47
H 1.48 0.96 -1.28
H 2.10 -1.53 0.20
H 0.71 -1.47 -0.86
H 0.04 2.87 0.02
H -1.05 1.75 0.88
H -2.64 1.89 -0.96
H -2.03 1.52 -2.58
H -1.56 3.03 -1.78
H 0.80 -3.00 1.78
H 0.94 -3.73 0.18
H -1.28 -2.37 1.18

22
transition state, 41.1 kcal/mol above the reactant
C 0.74 0.50 0.37
O 1.86 0.66 -0.46
C 0.02 -0.81 0.11
O -1.13 -0.94 0.71
C 0.62 -1.89 -0.49
C -0.22 1.66 0.24
O -0.58 1.73 -1.12
C -1.55 2.73 -1.35
C 0.77 -2.87 1.26
O -0.41 -2.98 1.72
H 1.11 0.46 1.40
H 1.53 0.96 -1.32
H 1.60 -1.76 -0.93
H -0.01 -2.67 -0.90
H 0.29 2.58 0.55
H -1.10 1.50 0.87
H -2.46 2.51 -0.78
H -1.78 2.71 -2.42
H -1.18 3.72 -1.07
H 1.50 -2.23 1.77
H 1.22 -3.72 0.74
H -1.07 -1.90 1.21

22
product, 25.8 kcal/mol relative to the reactant
C 0.89 0.70 0.23
O 1.90 0.99 -0.71
C 0.32 -0.68 0.05
O -0.64 -0.92 1.00
C 0.70 -1.55 -0.88
C -0.20 1.77 0.17
O -0.64 1.83 -1.17
C -1.58 2.86 -1.36
C 0.43 -3.75 1.89
O -0.69 -3.71 1.44
H 1.35 0.75 1.22
H 1.44 1.23 -1.52
H 1.48 -1.28 -1.56
H 0.24 -2.53 -0.96
H 0.23 2.73 0.47
H -1.02 1.51 0.84
H -2.47 2.70 -0.75
H -1.86 2.86 -2.41
H -1.15 3.84 -1.10
H 1.09 -2.87 1.87
H 0.83 -4.67 2.34
H -0.90 -1.85 0.97

Changing bonds at start, saddle and product (Å; atoms numbered as listed): C5–C9 1.52, 2.01, 3.54; O10–H22 0.96, 1.37, 1.94; O4–H22 2.17, 1.08, 0.97


N/N=C(Br)/C(O)=C/CF → C=CC(=O)/C(Br)=N/N.F (loss of hydrogen fluoride)

15
reactant, positions in Å
N 1.07 -0.04 -3.26
N 1.02 0.28 -1.95
C 0.14 -0.20 -1.19
Br -1.12 -1.51 -1.81
C 0.04 0.22 0.22
O 0.92 1.21 0.51
C -0.81 -0.31 1.11
C -0.92 0.20 2.51
F 0.35 0.43 3.06
H 0.68 -0.95 -3.49
H 2.00 0.11 -3.62
H 0.99 1.26 1.47
H -1.46 -1.11 0.81
H -1.45 1.15 2.56
H -1.42 -0.53 3.15

15
transition state, 25.9 kcal/mol above the reactant
N 1.06 -0.01 -3.23
N 0.99 0.28 -1.93
C 0.07 -0.21 -1.19
Br -1.21 -1.45 -1.87
C -0.04 0.19 0.21
O 0.71 1.15 0.61
C -0.86 -0.46 1.14
C -1.04 0.21 2.34
F 0.75 0.64 2.91
H 0.58 -0.84 -3.54
H 1.96 0.19 -3.62
H 0.82 1.03 1.71
H -1.17 -1.48 0.99
H -1.16 1.28 2.34
H -1.44 -0.31 3.20

15
product, -4.6 kcal/mol relative to the reactant
N 1.04 -0.15 -3.26
N 0.99 0.13 -1.96
C 0.05 -0.31 -1.22
Br -1.31 -1.47 -1.92
C -0.01 0.11 0.21
O 0.69 1.04 0.56
C -0.90 -0.62 1.13
C -1.16 -0.16 2.36
F 1.10 2.22 2.87
H 0.51 -0.95 -3.59
H 1.95 0.01 -3.65
H 1.01 1.82 2.03
H -1.35 -1.54 0.78
H -0.74 0.77 2.71
H -1.82 -0.70 3.02

Bond lengths, start to saddle to product (Å; atoms in order): O6–H12 0.96, 1.12, 1.69; C8–F9 1.41, 1.93, 3.33; F9–H12 1.91, 1.26, 0.94